Computed reactant, transition state and product (gas phase, no zero-point energy; from a machine-learned potential, ±0.6 kcal/mol)

CC1=NC[SiH](N)/C1=C/N → CC1=C(C=N)[SiH](N)CN1 ([1,5] hydrogen shift)

Reactant (Å):
C -1.2 -1.8 1.3
C -0.5 -1.1 0.1
N -0.4 -1.8 -1.0
C 0.3 -1.0 -2.0
Si 1.2 0.5 -1.2
N 1.0 2.0 -1.9
C 0.2 0.2 0.3
C 0.1 1.0 1.3
N -0.6 0.9 2.5
H -2.1 -1.3 1.5
H -0.6 -1.8 2.2
H -1.5 -2.8 1.0
H 1.0 -1.7 -2.5
H -0.4 -0.8 -2.8
H 2.6 0.3 -1.1
H 1.7 2.4 -2.5
H 0.1 2.4 -2.1
H 0.7 2.0 1.3
H -1.3 0.2 2.6
H -0.7 1.8 3.0

Transition state (Å), 68.2 kcal/mol above it:
C -0.4 -2.0 1.7
C -0.1 -1.2 0.5
N -1.0 -1.2 -0.5
C -0.5 -0.4 -1.7
Si 1.2 0.4 -1.1
N 1.4 2.0 -1.6
C 0.8 -0.1 0.6
C -0.0 0.9 1.1
N -1.3 0.7 1.2
H -1.5 -2.3 1.7
H -0.2 -1.5 2.6
H 0.2 -2.9 1.6
H -0.4 -1.1 -2.5
H -1.2 0.4 -1.9
H 2.4 -0.3 -1.7
H 2.3 2.4 -1.8
H 0.8 2.7 -1.3
H 0.4 1.9 1.3
H -1.6 -0.4 0.2
H -1.9 1.6 1.5

Product (Å), at -0.5 kcal/mol:
C -1.4 -1.4 1.5
C -0.6 -0.8 0.4
N -0.8 -1.4 -0.8
C -0.1 -0.9 -2.0
Si 1.0 0.5 -1.2
N 0.8 2.1 -1.7
C 0.3 0.2 0.5
C 0.7 0.9 1.7
N 0.2 0.7 2.9
H -2.5 -1.1 1.3
H -1.1 -1.0 2.5
H -1.4 -2.5 1.5
H 0.5 -1.6 -2.5
H -0.8 -0.4 -2.7
H 2.4 0.2 -1.4
H 1.4 2.5 -2.4
H -0.0 2.6 -1.6
H 1.5 1.6 1.5
H -1.6 -2.0 -0.9
H 0.7 1.4 3.5

Bond lengths, start to saddle to product (Å; atoms in order): N9–H19 1.00, 1.55, 5.04; N3–H19 4.20, 1.22, 1.00


SC1(C#CCl)CC1 → SC1=C([C]Cl)CC1 ([1,2] shift of a group)

Reactant (Å):
S 1.1 -1.5 -1.2
C 0.2 -0.3 -0.2
C 0.9 0.3 1.0
C 1.5 0.7 1.9
Cl 2.3 1.3 3.2
C -1.3 -0.6 0.0
C -0.8 0.6 -0.8
H 1.9 -0.6 -1.7
H -1.7 -0.4 1.0
H -1.7 -1.4 -0.5
H -1.0 1.6 -0.4
H -0.9 0.5 -1.9

Transition state (Å), 54.1 kcal/mol above it:
S 1.5 -1.2 -1.4
C 0.7 0.1 -0.5
C 0.9 0.2 0.9
C 1.5 0.4 2.0
Cl 0.9 -0.2 3.5
C -0.9 -0.1 0.4
C -0.6 0.6 -0.9
H 0.9 -0.9 -2.6
H -1.3 0.5 1.3
H -1.1 -1.1 0.4
H -0.7 1.7 -0.8
H -1.1 0.2 -1.7

Product (Å), at 24.4 kcal/mol:
S 2.1 -0.2 -1.5
C 0.7 -0.0 -0.5
C 0.5 -0.2 0.8
C 1.5 -0.6 1.8
Cl 0.8 -0.7 3.3
C -0.9 0.2 0.7
C -0.7 0.3 -0.8
H 1.5 0.1 -2.7
H -1.2 1.1 1.2
H -1.6 -0.6 1.0
H -0.8 1.3 -1.2
H -1.2 -0.4 -1.5

Bond lengths, start to saddle to product (Å; atoms in order): C2–C6 1.51, 1.88, 2.11; C3–C6 2.53, 1.85, 1.53